Computed reactions, easiest found (gas phase, electronic energies; products apart; closed-shell steps only)

Reactions of C=C(S)C[C@H](C)[C@@H](F)CC

| product | barrier (kcal/mol) | reaction energy (kcal/mol) | kind |
|---|---|---|---|
| CC[C@H](F)[C@@H](C)CC(C)=S | 56 ± 1 | -3 ± 1 | [1,3] hydrogen shift |
| C=C(S)CC(C)/C=C\C.F | 61 ± 1 | +16 ± 1 | loss of hydrogen fluoride |
| CC[C@H](F)[C@@]1(C)C[C@@]1(C)S | 76 ± 2 | +7 ± 1 |  |
| C#CC[C@H](C)[C@@H](F)CC.S | 83 ± 1 | +35 ± 1 | loss of hydrogen sulfide |